Computed activation energies (gas phase, no zero-point energy; machine-learned potential, ±3 kJ/mol)

CC(C)=N[C:1](CO)([OH:2])[F:3]>>CC(C)=N[C:1](CO)=[O:2].[FH:3]
broken C1–F3, O2–H4; formed F3–H4
Ea = 133 kJ/mol

CC(C)=[N:1][C:2](F)(CO)[OH:3]>>CC(C)=[NH:1].OC[C:2](F)=[O:3]
broken N1–C2, O3–H4; formed N1–H4
Ea = 140 kJ/mol

C[C:1](C)=[N:2]C(O)(F)C[OH:3]>>C[C:1]1(C)[NH:2]C(O)(F)C[O:3]1
broken O3–H4; formed C1–O3, N2–H4
Ea = 230 kJ/mol

C[C:1](C)=N[C:2](O)(F)[CH2:3][OH:4]>>C[CH:1](C)/N=[C:2](/O)F.[CH2:3]=[O:4]
broken C2–C3, O4–H5; formed C1–H5
Ea = 254 kJ/mol

C[C:1](C)=N[C:2](F)(CO)[OH:3]>>C[C:1](C)(/N=[C:2](\F)CO)[OH:3]
broken C2–O3; formed C1–O3
Ea = 267 kJ/mol

CC([CH3:1])=[N:2]C(O)(F)CO>>CC(=[CH2:1])[NH:2]C(O)(F)CO
broken C1–H3; formed N2–H3
Ea = 277 kJ/mol